Lowest calculated barriers found (gas phase, electronic energies; products apart)

Reactions of CC1=C=NOC1C=S

| product | reaction energy (kcal/mol) | barrier (kcal/mol) | kind |
|---|---|---|---|
| C/C(C#N)=C/OC=S | -100.6 ± 2.1 | 1.1 ± 2.1 |  |

Reactions of N=C=C(C#CCl)C(=O)Br

| product | reaction energy (kcal/mol) | barrier (kcal/mol) | kind |
|---|---|---|---|
| N=C(Br)C(=C=O)C#CCl | -0.5 ± 0.6 | 14.0 ± 0.7 | [1,3] shift of a group |
| N=C1OC(Br)=C1C#CCl | +21.7 ± 0.6 | 27.8 ± 0.6 | ring closure (ring of 4) |
| N#C/C(C#CCl)=C(\O)Br | -5.3 ± 0.6 | 31.9 ± 0.6 | [1,5] hydrogen shift |
| Br.N#CC(=C=O)C#CCl | +10.5 ± 0.7 | 34.3 ± 0.6 | loss of hydrogen bromide |
| N#CC(=C=CCl)C(=O)Br | -20.4 ± 0.6 | 57.8 ± 0.7 | [1,5] hydrogen shift |
| O=C(Br)C1(C#CCl)C=N1 | +21.9 ± 0.6 | 61.4 ± 2.1 |  |